Isomers by computed energy, kcal/mol (electronic energies, gas phase; best shapes found; machine-learned potential)

| isomer | energy |
|---|---|
| C=CC(CC)OC(C)=O | 0.0 |
| CC/C=C/COC(C)=O | 0.8 ± 0.4 |
| C=C1OCCC(CC)O1 | 17.5 ± 0.4 |
| C=CC(CC)OC(=C)O | 26.5 ± 0.4 |

| isomer | energy |
|---|---|
| CC(CF)C(=O)F | 0.0 |
| C=CC(F)(F)OC | 21.1 ± 0.5 |
| CO/C(F)=C/CF | 33.7 ± 0.5 |
| C=[O+][C-](F)CCF | 83.8 ± 0.5 |

| isomer | energy |
|---|---|
| C=CCCB(Cl)CC | 0.0 |
| CCB1CCC(Cl)C1 | 8.5 ± 0.6 |
| C=C(Cl)CCBCC | 35.4 ± 0.6 |

| isomer | energy |
|---|---|
| C[C@H]1OC(=O)C[C@H]1OC(=O)CC(=O)O | 0.0 |
| O=C(O)CC(=O)OC1CCOC(=O)C1 | 5.5 ± 0.6 |
| C=CC(CC(=O)O)OC(=O)CC(=O)O | 10.7 ± 0.6 |

| isomer | energy |
|---|---|
| C/C=N/C(=N\C)C(C)CNC | 0.0 |
| C=CN/C(=N\C)C(C)CNC | 2.7 ± 0.8 |
| C=N[C@]1([C@@H](C)CNC)N[C@@H]1C | 17.7 ± 0.8 |

| isomer | energy |
|---|---|
| C=C1[C@H](C)CNC[C@H]1N | 0.0 |
| CC1=C(C)C(N)N(C)C1 | 0.1 ± 0.6 |
| C=NCC(C)/C(C)=C/N | 14.1 ± 0.6 |
| C=NCC(N)/C(C)=C\C | 17.8 ± 0.6 |

| isomer | energy |
|---|---|
| C=CC(F)COC(=O)CCOC | 0.0 |
| C=CC(CF)OC(=O)CCOC | 0.6 ± 0.8 |
| COCCC(=O)OC/C=C/CF | 2.4 ± 0.8 |
| COC/C=C1\OCCC(CF)O1 | 17.8 ± 0.8 |
| C=CC(CF)O/C(O)=C\COC | 27.6 ± 0.8 |

| isomer | energy |
|---|---|
| C[C@H]1NP2[C@H]3C[C@@H]2[C@@H]13 | 0.0 |
| C[C@H]1N[C@@H]1[C@H]1CC=P1 | 24.8 ± 0.6 |
| CC(=N)[C@@H]1[C@H]2C[C@@H]1P2 | 26.5 ± 0.6 |

| isomer | energy |
|---|---|
| C=C(CCl)C1C=CC=C1 | 0.0 |
| ClCC1=CC2CC2=CC1 | 25.3 ± 0.6 |
| C#CC/C=C/C(=C)CCl | 29.3 ± 0.6 |
| C#CCC1C=C(CCl)C1 | 38.3 ± 0.6 |

| isomer | energy |
|---|---|
| C/N=C/N=C(/C)OC=O | 0.0 |
| C=NC1N=C(C)OCO1 | 4.9 ± 0.6 |
| C=NC1NC(=C)OCO1 | 20.9 ± 0.6 |